Addition: 10 computed examples (gas phase, no zero-point energy; relative to separate molecules; closed-shell steps only; machine-learned potential)

reaction energy in kcal/mol
C/C=C/c1ccco1.CNC | C/C=C/[C@@H]1OC=C[C@H]1N(C)C | +2.1 ± 0.8
C/C=C/CO.C=CO | C/C=C/COC(C)O | -23.4 ± 0.3
C/C=C\Br.c1cc[nH]c1 | C=C[C@@H](Br)[C@H]1C=CNC1 | +1.6 ± 0.6
C=CC.O | CC(C)O | -15.1 ± 0.2
C=C/C=C/C1CO1.CC(=O)O | CC(O)(O)CC=C=CC1CO1 | +14.5 ± 0.5
C/C=C/c1ccc(Cl)cc1.C=P | C=P[C@@H]1C=C(Cl)C=C[C@H]1/C=C/C | +9.6 ± 0.9
C=CC=C.c1c[nH]cn1 | C=C[C@@H](C)[C@@H]1C=NC=N1 | -6.0 ± 0.6
C=C/C=C/C(C)C.O=[O+][O-] | C=C(/C=C/C(C)C)OOO | -46.2 ± 0.4
C/C=C/c1ccc(Cl)cc1.C=P | C=CC(PC)c1ccc(Cl)cc1 | -24.7 ± 0.8
C=C(C)CF.CCO | CCOCC(C)CF | -16.5 ± 0.6